Easiest reactions found, calculated (gas phase, no zero-point energy; products apart, ions in contact; closed-shell steps only; machine-learned potential, ±0.5 kcal/mol)

Reactions of CNC(C)SC(=O)O
→ C/C=[NH+]/C.[O-]C(O)=S: activation energy 24.8 kcal/mol   reaction energy 23.4 kcal/mol  (dissociation)
→ CNC(C)S.O=C=O: activation energy 40.1 kcal/mol   reaction energy -3.9 kcal/mol  (loss of carbon dioxide)

---

Reactions of C#C/C=C1/OCC1OC
→ C#C[C@@H]1[C@H]2OC[C@@]12OC: activation energy 79.3 kcal/mol   reaction energy 20.6 kcal/mol
→ CC=C=C[C@@]12OC[C@@H]1O2: activation energy 82.4 kcal/mol   reaction energy 5.3 kcal/mol

---

Reactions of C1N[C@@H]2CO[C@@H]2S1
→ C=N[C@@H]1CO[C@@H]1S: activation energy 50.8 kcal/mol   reaction energy 18.9 kcal/mol
→ C=NC(C=S)CO: activation energy 52.9 kcal/mol   reaction energy 10.2 kcal/mol
→ C1=CSCN1.C=O: activation energy 53.8 kcal/mol   reaction energy 15.7 kcal/mol  (retro-[2+2] cycloaddition)
→ O=CC1CSCN1: activation energy 76.0 kcal/mol   reaction energy -13.9 kcal/mol
→ C1=NCSCOC1: activation energy 86.7 kcal/mol   reaction energy 5.2 kcal/mol